Calculated reactions, lowest barriers found (electronic energies, gas phase; relative to separate molecules)

reaction, barrier, reaction energy (eV)
C/N=C(/C)C#N.CCC(N)CS>>CCC(N)CSC(=N)/C(C)=N\C,2.26 ± 0.04,-0.41 ± 0.04
C/N=C(/C)C#N.CCC(N)CS>>CCC(CS)NC(=N)/C(C)=N\C,2.37 ± 0.04,-0.60 ± 0.04
C/N=C(/C)C#N.CCC(N)CS>>C/N=C(/C)[C]N[C@@H](C)[C@H](N)CS,3.97 ± 0.09,1.24 ± 0.04